[1,4] hydrogen shift: 6 computed examples (electronic energies, gas phase; closed-shell steps only; from a machine-learned potential)

(barrier, reaction energy; kcal/mol)
C=C=C(NC)/C(N)=C\C#CC>>C=C=C([N-]C)C(=[NH2+])CC#CC  52.8 ± 0.8  29.2 ± 2.2
COC(C)N(N)C#CSC>>CO/C(C)=[N+](N)\[C-]=C\SC  54.5 ± 0.7  22.6 ± 0.7
C=C1CCCN1C>>CC1=[N+](C)[CH-]CC1  80.8 ± 0.5  32.3 ± 0.5
C=C=C(CN)NC>>C=C[C-](CN)[NH+]=C  38.4 ± 0.5  6.4 ± 0.5
C/C(NS)=C(\C)N1CN1>>C/C(=[NH+]\[S-])C(C)N1CN1  50.5 ± 0.6  -7.0 ± 0.6
C=C=C(NC)SC>>C=C[C-](NC)[S+]=C  38.1 ± 0.5  16.2 ± 0.5